Easiest reactions found, calculated (electronic energies, gas phase; relative to separate molecules; products apart, ions in contact)

Reactant: C=C=NC(F)=S.F[C@@H]1CO[C@@H]1Br
Product: C=C(/N=C(/F)S)[C@H]1O[C@H](Br)[C@@H]1F
Barrier: 154 ± 4 kJ/mol
Reaction energy: -146 ± 4 kJ/mol

Reactant: C=C=NC(F)=S.F[C@@H]1CO[C@@H]1Br
Product: C=C(/N=C(/F)S)[C@]1(Br)OC[C@H]1F
Barrier: 182 ± 4 kJ/mol
Reaction energy: -148 ± 4 kJ/mol

Reactant: C=C=NC(F)=S.F[C@@H]1CO[C@@H]1Br
Product: FC1=N[C@]2(CS1)[C@H](F)CO[C@@H]2Br
Barrier: 254 ± 4 kJ/mol
Reaction energy: -277 ± 4 kJ/mol

---

Reactant: C[C@@H]1NC2=C(CS1)[C@H]2N
Product: CC1N[C]/C(=C\N)CS1
Barrier: 67 ± 3 kJ/mol
Reaction energy: -59 ± 3 kJ/mol

Reactant: C[C@@H]1NC2=C(CS1)[C@H]2N
Product: C=C1C(=N)C1N.CC=S
Barrier: 171 ± 3 kJ/mol
Reaction energy: 135 ± 3 kJ/mol

---

Reactant: CC#CC#CP1C=CCC1
Product: C#CC#CC.C1=CCP=C1
Barrier: 191 ± 3 kJ/mol
Reaction energy: 105 ± 3 kJ/mol

Reactant: CC#CC#CP1C=CCC1
Product: CC#C/C=C1/C2C=CCP12
Barrier: 222 ± 3 kJ/mol
Reaction energy: 5 ± 3 kJ/mol

Reactant: CC#CC#CP1C=CCC1
Product: CC1=C=C=C=P2=CC1CC2
Barrier: 233 ± 3 kJ/mol
Reaction energy: 232 ± 3 kJ/mol

Reactant: CC#CC#CP1C=CCC1
Product: CC#CC1=C2[C@@H]3[C@H]1CCP23
Barrier: 306 ± 9 kJ/mol
Reaction energy: 169 ± 3 kJ/mol

Reactant: CC#CC#CP1C=CCC1
Product: CC#CC#C/P=C/C=C\C
Barrier: 333 ± 3 kJ/mol
Reaction energy: 64 ± 3 kJ/mol

---

Reactant: CN(S)C(C)(CN)OCCl
Product: C[NH+]([S-])C(C)(CN)OCCl
Barrier: 168 ± 3 kJ/mol
Reaction energy: 15 ± 3 kJ/mol

Reactant: CN(S)C(C)(CN)OCCl
Product: C=C(CN)OCCl.CNS
Barrier: 299 ± 3 kJ/mol
Reaction energy: 96 ± 3 kJ/mol

Reactant: CN(S)C(C)(CN)OCCl
Product: C/N=C(/C)OCCl.C=N.S
Barrier: 329 ± 3 kJ/mol
Reaction energy: 88 ± 3 kJ/mol

---

Reactant: O=C1CC=C1/C(F)=C(\Cl)Br
Product: C=CC(=C=O)/C(F)=C(\Cl)Br
Barrier: 118 ± 3 kJ/mol
Reaction energy: -1 ± 3 kJ/mol

Reactant: O=C1CC=C1/C(F)=C(\Cl)Br
Product: O=C1C[C@@H]2C1=C(F)[C@@]2(Cl)Br
Barrier: 225 ± 3 kJ/mol
Reaction energy: 103 ± 3 kJ/mol

Reactant: O=C1CC=C1/C(F)=C(\Cl)Br
Product: O=C1C=C/C1=C(/F)C(Cl)Br
Barrier: 341 ± 3 kJ/mol
Reaction energy: 10 ± 3 kJ/mol

Reactant: O=C1CC=C1/C(F)=C(\Cl)Br
Product: OC1=CC=C1/C(F)=C(\Cl)Br
Barrier: 389 ± 3 kJ/mol
Reaction energy: 179 ± 3 kJ/mol

---

Reactant: COC1=C=CCOC1SC
Product: C=CC#COC.CSC=O
Barrier: 144 ± 3 kJ/mol
Reaction energy: 5 ± 3 kJ/mol

Reactant: COC1=C=CCOC1SC
Product: C=S.COC1=COCC=C1
Barrier: 153 ± 3 kJ/mol
Reaction energy: -37 ± 3 kJ/mol

---

Reactant: CNSC(NC)OC
Product: C/N=C/SNC.CO
Barrier: 210 ± 2 kJ/mol
Reaction energy: 44 ± 2 kJ/mol

Reactant: CNSC(NC)OC
Product: C/N=C\SNC.CO
Barrier: 216 ± 2 kJ/mol
Reaction energy: 52 ± 2 kJ/mol

Reactant: CNSC(NC)OC
Product: C/[NH+]=C/OC.CN[S-]
Barrier: 229 ± 9 kJ/mol
Reaction energy: 214 ± 9 kJ/mol

Reactant: CNSC(NC)OC
Product: CN.CNC(=S)OC
Barrier: 247 ± 2 kJ/mol
Reaction energy: -67 ± 2 kJ/mol

---

Reactant: CC(C)=C(C=O)NS
Product: C=C(C)C(=N)C=O.S
Barrier: 208 ± 2 kJ/mol
Reaction energy: 40 ± 2 kJ/mol

Reactant: CC(C)=C(C=O)NS
Product: CC(C)/C(C=O)=[NH+]/[S-]
Barrier: 243 ± 2 kJ/mol
Reaction energy: 37 ± 2 kJ/mol

Reactant: CC(C)=C(C=O)NS
Product: CC(C)/C(C=O)=N/S
Barrier: 288 ± 2 kJ/mol
Reaction energy: 0 ± 2 kJ/mol

Reactant: CC(C)=C(C=O)NS
Product: C=C(C)/C(=C/O)NS
Barrier: 351 ± 2 kJ/mol
Reaction energy: 31 ± 2 kJ/mol

---

Reactant: C=C=C(O)OC.CC(=N)C(C)C
Product: C=C(C(=O)OC)C(C)(N)C(C)C
Barrier: 27 ± 4 kJ/mol
Reaction energy: -248 ± 4 kJ/mol

---

Reactant: NCCC(=S)C(=O)F
Product: C=C(S)C(=O)F.C=N
Barrier: 134 ± 2 kJ/mol
Reaction energy: 89 ± 2 kJ/mol

Reactant: NCCC(=S)C(=O)F
Product: OC1(F)NCCC1=S
Barrier: 151 ± 2 kJ/mol
Reaction energy: -20 ± 2 kJ/mol

Reactant: NCCC(=S)C(=O)F
Product: NCCC1(F)SC1=O
Barrier: 179 ± 2 kJ/mol
Reaction energy: 66 ± 2 kJ/mol

Reactant: NCCC(=S)C(=O)F
Product: O/C(F)=C1/CCNS1
Barrier: 202 ± 2 kJ/mol
Reaction energy: 60 ± 2 kJ/mol

Reactant: NCCC(=S)C(=O)F
Product: O=C(F)C1CCNS1
Barrier: 214 ± 2 kJ/mol
Reaction energy: -38 ± 2 kJ/mol

Reactant: NCCC(=S)C(=O)F
Product: O/C(F)=C1\CCNS1
Barrier: 233 ± 2 kJ/mol
Reaction energy: 81 ± 2 kJ/mol

---

Reactant: C=C(P)/C=C/S.S=C1[BH2-][SH+]CC1
Product: C=C(P)C(C=S)SC1[BH2-][SH+]CC1
Barrier: 56 ± 4 kJ/mol
Reaction energy: -68 ± 4 kJ/mol

Reactant: C=C(P)/C=C/S.S=C1[BH2-][SH+]CC1
Product: P/C(=C/CS)CC1CC(=S)[BH2-][SH+]1
Barrier: 232 ± 4 kJ/mol
Reaction energy: -94 ± 4 kJ/mol

---

Reactant: C/N=C(\N)CC(N)(F)[SiH3]
Product: C/N=C(\N)CC(N)=[SiH2].F
Barrier: 163 ± 3 kJ/mol
Reaction energy: 127 ± 3 kJ/mol

Reactant: C/N=C(\N)CC(N)(F)[SiH3]
Product: C/N=C(\N)CC(=N)[SiH3].F
Barrier: 188 ± 3 kJ/mol
Reaction energy: 58 ± 3 kJ/mol

Reactant: C/N=C(\N)CC(N)(F)[SiH3]
Product: CN/C(N)=C/C(N)(F)[SiH3]
Barrier: 259 ± 3 kJ/mol
Reaction energy: 35 ± 3 kJ/mol

Reactant: C/N=C(\N)CC(N)(F)[SiH3]
Product: CC(N)(F)[SiH3].CN=C=N
Barrier: 410 ± 3 kJ/mol
Reaction energy: 102 ± 3 kJ/mol

Reactant: C/N=C(\N)CC(N)(F)[SiH3]
Product: C/N=C(/C)N.N=C(F)[SiH3]
Barrier: 434 ± 3 kJ/mol
Reaction energy: 80 ± 3 kJ/mol